Computed reactions and their energies (gas phase, no zero-point energy; products apart; closed-shell steps only; from a machine-learned potential, ±0.6 kcal/mol)

reaction, reaction energy (kcal/mol)
CC/C(=N/O)OC(C)=N>>CC#N.CCC(=O)NO,-3.5
CC/C(=N/O)OC(C)=N>>CC/C(=N/O)NC(C)=O,-22.1
CC/C(=N/O)OC(C)=N>>CCC1=NOC(C)(N)O1,-14.3
CC/C(=N/O)OC(C)=N>>CC/C(=[NH+]/[O-])OC(C)=N,13.0
CC/C(=N/O)OC(C)=N>>CC(N)=O.CC=C=NO,20.6
CC/N=N/CC(C)O>>C=NNCC.CC=O,18.0
CC/N=N/CC(C)O>>C=CO.C=NNCC,27.3
CC/N=N/CC(C)O>>CCN/N=C\C(C)O,1.5
CC/N=N/CC(C)O>>C/C=N/NCC(C)O,0.1
CC/N=N/CC(C)O>>C=CC/N=N/CC.O,17.4
CC/N=N/CC(C)O>>C/C=N/N=C/C(C)O.[H][H],24.4
CC/N=N/CC(C)O>>CC/N=N/C.CC=O,15.9
CC/N=N/CC(C)O>>C.CC/N=N/CC=O,15.9
NCC=C=NC(F)(F)/C=C\O>>N#C[C@@H](CN)[C@@H](O)C=C(F)F,-18.5
NCC=C=NC(F)(F)/C=C\O>>NC/C=C1\NC(F)(F)C1C=O,-13.9
NCC=C=NC(F)(F)/C=C\O>>N#CCCN.OC=C=C(F)F,19.6
NCC=C=NC(F)(F)/C=C\O>>F.NCC=C=NC(F)=C=CO,39.1
COCC[OH+][B-](F)(F)F>>COC(C)[OH+][B-](F)(F)F,-8.1
COCC[OH+][B-](F)(F)F>>CO.F[B-](F)(F)[O+]1CC1,32.1
COCC[OH+][B-](F)(F)F>>COCCF.OB(F)F,27.8
CCOC(C=N)(CN)N=O>>CC=O.N=C/C(CN)=N/O,-15.2
CCOC(C=N)(CN)N=O>>C=N.CCO/C(C=N)=N\O,2.0
CCOC(C=N)(CN)N=O>>CC=O.N/C=C(\CN)N=O,-9.1
CCOC(C=N)(CN)N=O>>CCO[C@@]1(N=O)CN[C@H]1N,6.6
CCOC(C=N)(CN)N=O>>C=C.N=CC(O)(CN)N=O,13.3
CCOC(C=N)(CN)N=O>>CCO.N=C=C(CN)N=O,17.1
CCOC(C=N)(CN)N=O>>CCO.N=C/C(=C/N)N=O,-0.1
C[C@@]12NC[C@@H]1C(=N)CS2>>CC1=NCC1C(=N)CS,13.2
C[C@@]12NC[C@@H]1C(=N)CS2>>C=C1NCC=C(N)CS1,2.8
C[C@@]12NC[C@@H]1C(=N)CS2>>C=N.CC1=CC(=N)CS1,9.2
C[C@@]12NC[C@@H]1C(=N)CS2>>CC1=C(CN)C(=N)CS1,-15.2
C[C@@]12NC[C@@H]1C(=N)CS2>>CS[C@]1(C)NC[C@@H]1C#N,2.4
C=CS/C=C(\C)SCC>>C=C(SCC)[C@@H]1S[C@@H]1C,-5.4
C=CS/C=C(\C)SCC>>C=C.C=CSCC(C)=S,23.1
C=CS/C=C(\C)SCC>>C=C.C=C(C=S)SCC,24.8
C=CS/C=C(\C)SCC>>C=CSC(CC)C(C)=S,-4.0
C=C(F)C(=O)/C(F)=C/C>>C=C(F)C(C)C(F)=C=O,16.2
C=C(F)C(=O)/C(F)=C/C>>C=C(F)C1(O)C(C)=C1F,40.5
C=C(F)C(=O)/C(F)=C/C>>C=C/C(F)=C(\O)C(=C)F,9.6
C=C(F)C(=O)/C(F)=C/C>>C#CC(=O)/C(F)=C/C.F,25.9
C=C(F)C(=O)/C(F)=C/C>>C=CC(F)=C=O.C=CF,41.1
C=C(F)C(=O)/C(F)=C/C>>CC#CF.CC(F)=C=O,68.8
C=C(F)C(=O)/C(F)=C/C>>C#CF.CCC(F)=C=O,72.7